[R]CC(=O)C=C with hydroxyborane (addition): computed barriers for 6 substituents R (gas phase, electronic energies; relative to separate molecules; lowest routes found; machine-learned potential, ±0.03 eV)

R = dimethylphosphino: BO.C=CC(=O)CP(C)C → CP(C)C/C(O)=C/CBO

| R | barrier (eV) | reaction energy (eV) |
|---|---|---|
| H | 1.70 | -1.10 |
| fluoro | 1.62 | -1.20 |
| dimethylphosphino | 1.59 | -1.07 |
| trifluoromethoxy | 1.65 | -1.13 |
| ethynyl | 1.64 | -1.16 |
| chloro | 1.53 | -1.16 |